Lowest calculated barriers found (electronic energies, gas phase; products apart, ions in contact; closed-shell steps only)

N#CC(Cl)(N=O)OCO
1. C=O.N#CC(=O)N(O)Cl; barrier 36.5 ± 0.7 kcal/mol; ΔE 19.7 ± 0.6 kcal/mol  (loss of formaldehyde)
2. N#C/C(Cl)=N/O.O=CO; barrier 42.5 ± 0.7 kcal/mol; ΔE -30.6 ± 0.7 kcal/mol  (loss of formic acid)
3. C=O.N#CC(O)(Cl)N=O; barrier 43.2 ± 0.6 kcal/mol; ΔE 12.1 ± 0.6 kcal/mol  (loss of formaldehyde)
4. N=C=C(Cl)N=O.O=CO; barrier 58.3 ± 0.6 kcal/mol; ΔE 11.8 ± 0.6 kcal/mol  (loss of formic acid)
5. N=C1OCOC1(Cl)N=O; barrier 63.0 ± 0.6 kcal/mol; ΔE -9.8 ± 0.6 kcal/mol

---

CCC(N=O)(OC)ON
1. CCC(=O)OC.NN=O; barrier 29.8 ± 2.1 kcal/mol; ΔE -51.5 ± 0.6 kcal/mol
2. CCC(=O)ON.CN=O; barrier 54.4 ± 0.6 kcal/mol; ΔE -13.1 ± 0.6 kcal/mol

---

CC(=S)[C@@H]1CC[C@@H]([SiH3])C1=N
1. CC(=S)C(C#N)CCC[SiH3]; barrier 99.1 ± 2.1 kcal/mol; ΔE 3.4 ± 0.7 kcal/mol

---

O=C1CC(Br)C1=C=S
1. Br.O=C1C=CC1=C=S; barrier 49.8 ± 0.7 kcal/mol; ΔE 25.9 ± 0.6 kcal/mol  (loss of hydrogen bromide)
2. C=CBr.O=C=C=C=S; barrier 60.5 ± 0.6 kcal/mol; ΔE 14.5 ± 0.6 kcal/mol  (retro-[2+2] cycloaddition)
3. O=C=CC(Br)C=C=S; barrier 75.7 ± 0.6 kcal/mol; ΔE 6.5 ± 0.6 kcal/mol
4. OC1=CC(Br)C1=C=S; barrier 84.8 ± 0.6 kcal/mol; ΔE 17.8 ± 0.6 kcal/mol  ([1,3] hydrogen shift)

---

CNC(C)(N)CCN
1. CC(=N)CCN.CN; barrier 50.4 ± 0.6 kcal/mol; ΔE 15.0 ± 0.6 kcal/mol  (loss of methylamine)
2. C/N=C(\C)CCN.N; barrier 60.0 ± 0.6 kcal/mol; ΔE 9.3 ± 0.6 kcal/mol  (loss of ammonia)
3. C=C(CCN)NC.N; barrier 69.9 ± 0.6 kcal/mol; ΔE 11.4 ± 0.6 kcal/mol  (loss of ammonia)
4. C/C(N)=C/CN.CN; barrier 71.8 ± 0.6 kcal/mol; ΔE 15.1 ± 0.6 kcal/mol  (loss of methylamine)
5. CN/C(C)=C\CN.N; barrier 72.7 ± 0.6 kcal/mol; ΔE 13.0 ± 0.6 kcal/mol  (loss of ammonia)
6. C.C/N=C(\N)CCN; barrier 81.6 ± 0.6 kcal/mol; ΔE 2.7 ± 0.6 kcal/mol  (loss of methane)
7. CCN.CNC(C)=N; barrier 83.5 ± 0.6 kcal/mol; ΔE 6.7 ± 0.6 kcal/mol
8. C.CNC(=N)CCN; barrier 83.6 ± 0.6 kcal/mol; ΔE 2.5 ± 0.6 kcal/mol  (loss of methane)

---

CC(C)C(C)(C=N)/N=C(/O)S
1. CC(C)[C@@]1(C)N=C(O)S[C@H]1N; barrier 23.1 ± 0.8 kcal/mol; ΔE -21.0 ± 0.8 kcal/mol
2. C/C(=N/C(O)=S)C(C)C.C=N; barrier 50.7 ± 0.8 kcal/mol; ΔE 13.8 ± 0.8 kcal/mol

---

CCC/C(NCC)=C(/N)F
1. C=C.CCCC(=N)C(N)F; barrier 55.6 ± 0.7 kcal/mol; ΔE 14.4 ± 0.7 kcal/mol  (loss of ethylene)
2. CCCC(=C=N)NCC.F; barrier 57.9 ± 0.7 kcal/mol; ΔE 24.1 ± 0.7 kcal/mol  (loss of hydrogen fluoride)
3. C=C.CCC/C(N)=C(/N)F; barrier 72.0 ± 0.7 kcal/mol; ΔE 19.6 ± 0.7 kcal/mol  (loss of ethylene)
4. C=C.CCN/C(C)=C(\N)F; barrier 82.2 ± 2.1 kcal/mol; ΔE 25.4 ± 0.7 kcal/mol  (loss of ethylene)
5. C.C=N/C(CCC)=C(\N)F; barrier 87.5 ± 2.1 kcal/mol; ΔE 12.8 ± 0.7 kcal/mol  (loss of methane)

---

COC1=N/C(=C\O)CC1
1. COC1=CCC(CO)=N1; barrier 76.3 ± 0.7 kcal/mol; ΔE 10.6 ± 0.6 kcal/mol  ([1,5] hydrogen shift)
2. C/C=C(\N=C=CO)OC; barrier 119.4 ± 0.7 kcal/mol; ΔE 50.9 ± 0.6 kcal/mol

---

CC[N+](C)(C)CC
1. C=C.CC[NH+](C)C; barrier 76.3 ± 0.5 kcal/mol; ΔE 18.5 ± 0.5 kcal/mol  (loss of ethylene)
2. C.C/C=[N+](\C)CC; barrier 101.0 ± 0.7 kcal/mol; ΔE 10.1 ± 0.5 kcal/mol  (loss of methane)
3. C.C/C=[N+](/C)CC; barrier 102.7 ± 0.6 kcal/mol; ΔE 8.7 ± 0.5 kcal/mol  (loss of methane)

---

CC(N)CC#CCCl
1. C=C=CCCl.CC=N; barrier 52.0 ± 0.6 kcal/mol; ΔE 19.9 ± 0.6 kcal/mol
2. C=C=C(Cl)CC(C)N; barrier 59.1 ± 0.6 kcal/mol; ΔE 0.5 ± 0.6 kcal/mol  ([1,3] shift of a group)
3. C=C=C=CC(C)N.Cl; barrier 61.0 ± 0.6 kcal/mol; ΔE 24.7 ± 0.6 kcal/mol  (loss of hydrogen chloride)
4. C/C=C/C#CCCl.N; barrier 63.2 ± 0.6 kcal/mol; ΔE 14.3 ± 0.6 kcal/mol  (loss of ammonia)
5. CC1C/C(=C\CCl)N1; barrier 70.2 ± 0.6 kcal/mol; ΔE -9.5 ± 0.6 kcal/mol
6. C.N=CCC#CCCl; barrier 90.1 ± 2.1 kcal/mol; ΔE 18.2 ± 0.6 kcal/mol  (loss of methane)
7. CC#CCCl.CC=N; barrier 99.0 ± 0.6 kcal/mol; ΔE 18.8 ± 0.6 kcal/mol

---

F/C=C(\F)CCl
1. C=C(F)C(F)Cl; barrier 52.3 ± 0.4 kcal/mol; ΔE -3.7 ± 0.4 kcal/mol  ([1,3] shift of a group)
2. FC/C(F)=C/Cl; barrier 70.0 ± 0.4 kcal/mol; ΔE -1.2 ± 0.4 kcal/mol  ([1,3] hydrogen shift)
3. F.FC=C=CCl; barrier 80.8 ± 0.4 kcal/mol; ΔE 26.6 ± 0.4 kcal/mol  (loss of hydrogen fluoride)

---

CCOC#COCNC
1. C=NC.CCOC=C=O; barrier 19.5 ± 0.6 kcal/mol; ΔE -12.0 ± 0.7 kcal/mol
2. C=C.CNCOC=C=O; barrier 34.8 ± 0.6 kcal/mol; ΔE -9.4 ± 0.7 kcal/mol  (loss of ethylene)
3. C=N.CCOC(C)=C=O; barrier 68.0 ± 0.7 kcal/mol; ΔE -18.8 ± 0.6 kcal/mol